Computed reactions, easiest found (electronic energies, gas phase; reactants and products apart; closed-shell steps only)

Start: C=CS/C=C\F
  FC1[CH-][S+]=CC1   barrier 256 ± 9 kJ/mol; energy change 44 ± 2 kJ/mol  (ring closure (ring of 5))
  C#C.FCC=S   barrier 277 ± 2 kJ/mol; energy change 162 ± 2 kJ/mol  (loss of acetylene)

Start: CCC(C)(S)C(C)C
  C/C=C(\C)C(C)C.S   barrier 255 ± 3 kJ/mol; energy change 79 ± 2 kJ/mol  (loss of hydrogen sulfide)
  CCC.CCC(C)=S   barrier 313 ± 2 kJ/mol; energy change 72 ± 2 kJ/mol
  CC.CC(=S)C(C)C   barrier 316 ± 2 kJ/mol; energy change 70 ± 2 kJ/mol  (loss of ethane)
  C.CCC(=S)C(C)C   barrier 362 ± 9 kJ/mol; energy change 61 ± 2 kJ/mol  (loss of methane)
  C=C(S)CC.CCC   barrier 468 ± 2 kJ/mol; energy change 92 ± 2 kJ/mol

Start: C[C@@H](OOCS)[C@]1(C)CO1
  C=S.C[C@@H](OO)[C@]1(C)CO1   barrier 187 ± 3 kJ/mol; energy change 95 ± 3 kJ/mol
  C[C@@H](OCOS)[C@]1(C)CO1   barrier 207 ± 3 kJ/mol; energy change -163 ± 3 kJ/mol
  CC(O[SH+][CH-]O)C1(C)CO1   barrier 260 ± 3 kJ/mol; energy change -15 ± 3 kJ/mol
  C=C(CO)C(C)OOCS   barrier 274 ± 3 kJ/mol; energy change -14 ± 3 kJ/mol

Start: C=C(OCN)C(Cl)C#N
  C=N.CC(=O)C(Cl)C#N   barrier 147 ± 3 kJ/mol; energy change 40 ± 3 kJ/mol
  C#COCN.N=C=CCl   barrier 399 ± 3 kJ/mol; energy change 305 ± 3 kJ/mol

Start: CC(N)(Cl)C#CC1(C)CC1
  CC(=N)C#CC1(C)CC1.Cl   barrier 85 ± 3 kJ/mol; energy change 48 ± 3 kJ/mol  (loss of hydrogen chloride)
  CC1=C=C(C(C)(N)Cl)CC1   barrier 295 ± 9 kJ/mol; energy change 91 ± 3 kJ/mol  ([1,3] shift of a group)
  C=C(Cl)C#CC1(C)CC1.N   barrier 327 ± 3 kJ/mol; energy change 80 ± 3 kJ/mol  (loss of ammonia)
  C#CC1(C)CC1.CC(=N)Cl   barrier 347 ± 3 kJ/mol; energy change 72 ± 3 kJ/mol

Start: C=C(C)CC(C)(F)F
  C=C(C)/C=C(/C)F.F   barrier 273 ± 2 kJ/mol; energy change 83 ± 2 kJ/mol  (loss of hydrogen fluoride)
  C=C(C)/C=C(\C)F.F   barrier 275 ± 2 kJ/mol; energy change 92 ± 2 kJ/mol  (loss of hydrogen fluoride)
  C=C(C)CC(=C)F.F   barrier 275 ± 2 kJ/mol; energy change 102 ± 2 kJ/mol  (loss of hydrogen fluoride)
  C=C(C)C.C=C(F)F   barrier 297 ± 2 kJ/mol; energy change 144 ± 2 kJ/mol
  C[C@@H]1C[C@H]1C(C)(F)F   barrier 333 ± 9 kJ/mol; energy change 29 ± 2 kJ/mol
  C#CC.CC(C)(F)F   barrier 538 ± 2 kJ/mol; energy change 145 ± 2 kJ/mol

Start: C=C(Cl)C(=C)OCO
  C=C(Cl)C(C)=O.C=O   barrier 146 ± 2 kJ/mol; energy change 23 ± 2 kJ/mol  (loss of formaldehyde)
  OCOC1=C(Cl)CC1   barrier 193 ± 2 kJ/mol; energy change 32 ± 2 kJ/mol  (ring closure (ring of 4))
  C=C(O)C(=C)Cl.C=O   barrier 212 ± 2 kJ/mol; energy change 65 ± 2 kJ/mol  (loss of formaldehyde)
  C=C1OCOC1(C)Cl   barrier 245 ± 2 kJ/mol; energy change -57 ± 2 kJ/mol
  C=C=C(C)Cl.O=CO   barrier 249 ± 2 kJ/mol; energy change 24 ± 2 kJ/mol  (loss of formic acid)

Start: NC/C=C\C(=O)O
  N/C=C/C=C=O.O   barrier 261 ± 2 kJ/mol; energy change 129 ± 2 kJ/mol  (loss of water)
  C=CCN.O=C=O   barrier 292 ± 2 kJ/mol; energy change -15 ± 2 kJ/mol  (loss of carbon dioxide)

Start: C=C=C=CN=C.C=CC=C(N)N
  C=N/C=C1/C(=C)CC=CC1(N)N   barrier 101 ± 4 kJ/mol; energy change -239 ± 4 kJ/mol  ([4+2] cycloaddition)
  C=N/C=C1\C(=C)CC=CC1(N)N   barrier 111 ± 4 kJ/mol; energy change -239 ± 4 kJ/mol  ([4+2] cycloaddition)

Start: O=S(=O)(O)CCc1ccccc1
  O=S1(=O)CCC2(C=CC=CC2)O1   barrier 211 ± 4 kJ/mol; energy change 114 ± 4 kJ/mol
  O=S(O)(O)=CCc1ccccc1   barrier 319 ± 4 kJ/mol; energy change 221 ± 4 kJ/mol  ([1,3] hydrogen shift)
  C=CS(=O)(=O)O.c1ccccc1   barrier 392 ± 9 kJ/mol; energy change 132 ± 4 kJ/mol

Start: C=C(Cl)CNC.N#CC(=O)N1NN1
  CN/C=C(\Cl)CC(=N)C(=O)N1NN1   barrier 118 ± 4 kJ/mol; energy change -99 ± 4 kJ/mol  (addition)
  CNCC1(Cl)CN=C=C(N2NN2)O1   barrier 230 ± 4 kJ/mol; energy change 156 ± 4 kJ/mol  ([4+2] cycloaddition)

Start: C=CSC(Cl)(C=N)OC
  CO/C(Cl)=C\NCC=S   barrier 123 ± 3 kJ/mol; energy change 23 ± 3 kJ/mol  ([3,3] sigmatropic shift)
  CO/C(Cl)=C/NCC=S   barrier 150 ± 3 kJ/mol; energy change 19 ± 3 kJ/mol  ([3,3] sigmatropic shift)
  C=C=S.CO/C(Cl)=C\N   barrier 216 ± 3 kJ/mol; energy change 92 ± 3 kJ/mol
  C=CS/C(Cl)=C\N.C=O   barrier 238 ± 3 kJ/mol; energy change 43 ± 3 kJ/mol  (loss of formaldehyde)
  C=CSC(=O)C=N.CCl   barrier 278 ± 3 kJ/mol; energy change -26 ± 3 kJ/mol  (loss of chloromethane)